Isomers, calculated energies in kcal/mol (electronic energies, gas phase; best shapes found; ±0.7 kcal/mol)

isomer,energy
CC1=NC=CCC1,0
[C-]#[N+]C1(C)CCC1,24
C[C@]12CC[C@H]1C=N2,34
C=CC1(C)C=CN1,39

isomer,energy
C=C1NC1/C(=N\C)OCO,0
CC1=N[C@H]1[C@@]1(OCO)CN1,6
C=C1N[C@H]1[C@@H](C=N)OCO,7
C#C[C@@H](N)[C@@]1(OCO)CN1,10
C=C1N[C@H]1[C@@]1(OCO)CN1,17
C#CNCC1(OCO)CN1,21